Calculated start, saddle point and product (electronic energies, gas phase; from a machine-learned potential, ±0.6 kcal/mol)

c1ncc(C2CC2)[nH]1 → C1=NCN=C1C1CC1 ([1,5] hydrogen shift)

16
reactant, positions in Å
C -1.522 -0.053 1.439
C -0.563 -0.037 0.463
N -0.700 1.195 -0.138
C -1.719 1.847 0.492
N -2.239 1.126 1.448
C 0.444 -1.031 0.071
C 0.962 -1.093 -1.341
C 1.858 -0.608 -0.240
H -1.733 -0.846 2.134
H -0.168 1.542 -0.915
H -2.032 2.834 0.201
H 0.329 -1.976 0.580
H 1.154 -2.067 -1.764
H 0.582 -0.369 -2.048
H 2.076 0.449 -0.188
H 2.661 -1.252 0.087

16
transition state, 48.8 kcal/mol above the reactant
C -1.606 -0.112 1.227
C -0.464 0.012 0.434
N -0.449 1.252 -0.112
C -1.698 1.808 0.343
N -2.372 0.988 1.163
C 0.571 -0.990 0.142
C 1.155 -1.070 -1.248
C 1.986 -0.542 -0.120
H -1.906 -0.969 1.810
H -1.502 1.387 -0.848
H -1.877 2.868 0.254
H 0.447 -1.926 0.669
H 1.382 -2.050 -1.638
H 0.784 -0.354 -1.965
H 2.159 0.523 -0.090
H 2.784 -1.160 0.259

16
product, 11.8 kcal/mol relative to the reactant
C -1.705 -0.174 1.053
C -0.445 0.010 0.301
N -0.448 1.162 -0.274
C -1.719 1.762 0.084
N -2.466 0.851 0.937
C 0.638 -0.977 0.196
C 1.304 -1.149 -1.153
C 2.045 -0.485 -0.045
H -1.983 -1.045 1.630
H -2.299 1.970 -0.816
H -1.561 2.707 0.606
H 0.518 -1.862 0.802
H 1.590 -2.148 -1.442
H 0.919 -0.516 -1.939
H 2.161 0.586 -0.097
H 2.842 -1.031 0.435

Bond lengths, start to saddle to product (Å; atoms in order): N3–H10 1.00, 1.29, 2.09; C4–H10 2.12, 1.28, 1.09


CCP(N)/C(O)=C/SC → C=C.CSC/C(O)=P\N (loss of ethylene)

21
reactant, positions in Å
C -1.111 0.175 2.506
C -0.752 1.525 1.900
P -0.683 1.611 0.059
N -2.082 0.834 -0.494
C 0.522 0.263 -0.196
O 1.675 0.497 0.479
C 0.342 -0.803 -0.996
S 1.620 -1.996 -1.169
C 2.169 -1.647 -2.858
H -0.396 -0.591 2.209
H -2.104 -0.155 2.197
H -1.115 0.227 3.593
H -1.465 2.292 2.210
H 0.231 1.851 2.244
H -2.801 1.451 -0.829
H -2.460 0.057 0.025
H 2.289 -0.215 0.231
H -0.593 -0.940 -1.515
H 2.982 -2.334 -3.077
H 1.355 -1.817 -3.556
H 2.521 -0.622 -2.940

21
transition state, 56.4 kcal/mol above the reactant
C -0.961 -0.116 2.108
C -0.805 1.280 1.953
P -0.550 1.989 -0.107
N -1.944 1.243 -0.756
C 0.629 0.744 -0.394
O 1.880 1.007 0.065
C 0.169 -0.614 -0.413
S 1.421 -1.896 -0.424
C 1.869 -1.851 -2.174
H -0.380 -0.676 0.697
H -1.953 -0.545 2.127
H -0.197 -0.680 2.626
H -1.702 1.883 2.062
H 0.074 1.736 2.393
H -2.671 1.908 -0.967
H -2.326 0.466 -0.232
H 2.338 0.151 0.129
H -0.646 -0.801 -1.106
H 2.659 -2.583 -2.320
H 1.012 -2.118 -2.786
H 2.231 -0.864 -2.452

21
product, 31.1 kcal/mol relative to the reactant
C -2.122 -0.176 2.513
C -1.293 0.866 2.547
P -0.235 1.866 -0.802
N -1.652 0.899 -0.976
C 0.870 0.703 -0.280
O 2.104 1.132 0.108
C 0.624 -0.771 -0.164
S 2.048 -1.733 -0.742
C 2.027 -1.246 -2.477
H 0.487 -1.063 0.880
H -3.186 -0.046 2.375
H -1.763 -1.189 2.632
H -1.651 1.879 2.428
H -0.229 0.742 2.693
H -2.373 1.399 -1.474
H -2.031 0.565 -0.099
H 2.691 0.359 0.067
H -0.269 -1.047 -0.720
H 2.864 -1.745 -2.958
H 1.099 -1.565 -2.945
H 2.141 -0.169 -2.577

Bond lengths, start to saddle to product (Å; atoms in order): C1–H10 1.09, 1.63, 3.20; C2–P3 1.84, 2.19, 3.65; C7–H10 3.29, 1.24, 1.09


C=CNC(O)(O)C(C)N → CC(N)C(=O)O.CC=N

21
reactant, positions in Å
C 2.258 0.805 1.931
C 1.055 0.282 2.196
N 0.117 -0.214 1.289
C 0.082 0.282 -0.061
O 1.246 -0.127 -0.703
O -0.045 1.691 -0.113
C -1.156 -0.245 -0.797
C -1.223 -1.759 -0.805
N -1.027 0.238 -2.169
H 2.877 1.119 2.757
H 2.654 0.873 0.930
H 0.731 0.190 3.225
H -0.809 -0.234 1.684
H 1.050 -0.004 -1.644
H 0.697 2.056 0.382
H -2.033 0.167 -0.284
H -0.339 -2.170 -1.289
H -1.277 -2.161 0.204
H -2.107 -2.086 -1.353
H -1.709 -0.205 -2.768
H -1.172 1.238 -2.205

21
transition state, 31.7 kcal/mol above the reactant
C 1.916 1.293 1.791
C 0.986 0.283 2.150
N 0.335 -0.362 1.220
C 0.235 0.213 -0.201
O 1.282 -0.459 -0.876
O 0.332 1.524 -0.185
C -1.136 -0.222 -0.759
C -1.348 -1.724 -0.812
N -1.145 0.305 -2.120
H 2.302 1.880 2.611
H 2.673 0.974 1.081
H 0.677 0.110 3.175
H -0.394 -0.997 1.505
H 1.184 -0.180 -1.794
H 1.176 1.783 0.895
H -1.893 0.246 -0.118
H -0.536 -2.198 -1.359
H -1.412 -2.177 0.179
H -2.288 -1.945 -1.318
H -2.015 0.078 -2.584
H -1.060 1.313 -2.077

21
product, -4.9 kcal/mol relative to the reactant
C 0.202 1.417 2.040
C -0.506 0.259 2.657
N -1.519 -0.273 2.100
C 1.204 0.180 -1.077
O 2.079 -0.726 -0.589
O 1.531 1.310 -1.335
C -0.190 -0.379 -1.196
C -0.200 -1.717 -1.928
N -1.017 0.591 -1.896
H 0.245 2.250 2.742
H 1.233 1.150 1.804
H -0.104 -0.106 3.606
H -1.865 -1.047 2.663
H 2.928 -0.271 -0.535
H -0.305 1.735 1.132
H -0.517 -0.546 -0.163
H 0.186 -1.594 -2.938
H 0.395 -2.459 -1.400
H -1.225 -2.074 -1.998
H -1.979 0.507 -1.596
H -0.703 1.529 -1.688

Bond lengths, start to saddle to product (Å; atoms in order): N3–C4 1.44, 1.54, 4.21; O6–H15 0.96, 1.40, 3.10; C1–H15 2.53, 1.26, 1.09